Lowest calculated barriers found (gas phase, electronic energies; reactants and products apart; ±0.5 kcal/mol)

Start: CSC(C)=O.F

| product | barrier (kcal/mol) | reaction energy (kcal/mol) |
|---|---|---|
| CSC(C)(O)F | 35 | +1 |
| CC(=O)F.CS | 37 | +4 |
| C.CSC(=O)F | 77 | +1 |
| CF.CS[C]O | 108 | +65 |